Computed reactions, easiest found (gas phase, electronic energies; products apart, ions in contact; closed-shell steps only)

# C=C/N=C\C(=O)C(N)F
* N[C@H](F)[C@]12CC=N[C@H]1O2, energy change -23 ± 3 kJ/mol, barrier 154 ± 3 kJ/mol
* CC1N=C/C(=C(/N)F)O1, energy change -63 ± 3 kJ/mol, barrier 213 ± 3 kJ/mol

# CN[C@H](C=O)[C@@H](C)O
* CC=O.CN/C=C/O, energy change 107 ± 2 kJ/mol, barrier 168 ± 2 kJ/mol  (loss of acetaldehyde)
* C=CO.CN/C=C/O, energy change 146 ± 2 kJ/mol, barrier 261 ± 2 kJ/mol
* C/C=C(\C=O)NC.O, energy change 29 ± 2 kJ/mol, barrier 271 ± 2 kJ/mol  (loss of water)
* C[C@@H](O)[C@H]1[C@H](O)N1C, energy change 75 ± 2 kJ/mol, barrier 271 ± 2 kJ/mol
* CN/C(=C/O)C(C)O, energy change 35 ± 2 kJ/mol, barrier 307 ± 2 kJ/mol  ([1,3] hydrogen shift)
* C=CC(C=O)NC.O, energy change 74 ± 2 kJ/mol, barrier 316 ± 2 kJ/mol  (loss of water)

# CC=C=C1SCOC(O)(Cl)S1
* CC=C=C1SCOC(=O)S1.Cl, energy change -21 ± 3 kJ/mol, barrier 88 ± 3 kJ/mol  (loss of hydrogen chloride)
* C/C=C/C(=S)SCOC(=O)Cl, energy change -130 ± 3 kJ/mol, barrier 158 ± 3 kJ/mol
* CC=C=C(S)SCOC(=O)Cl, energy change -25 ± 3 kJ/mol, barrier 159 ± 3 kJ/mol
* CC=C=C(SCO)SC(=O)Cl, energy change -37 ± 3 kJ/mol, barrier 203 ± 3 kJ/mol
* CC=C=C(Cl)SCOC(O)=S, energy change -5 ± 3 kJ/mol, barrier 228 ± 3 kJ/mol
* C=CC#CSCOC(O)(S)Cl, energy change 91 ± 3 kJ/mol, barrier 248 ± 4 kJ/mol
* C=CC#CSC(O)(Cl)OCS, energy change 82 ± 3 kJ/mol, barrier 256 ± 4 kJ/mol

# C[C@H](S)[C@](C)(N)SN
* CC(=N)C(C)S.[NH3+][S-], energy change 144 ± 2 kJ/mol, barrier 121 ± 2 kJ/mol
* CC(N)SN.CC=S, energy change 98 ± 2 kJ/mol, barrier 324 ± 2 kJ/mol
* C.CC(N)(C=S)SN, energy change 81 ± 2 kJ/mol, barrier 381 ± 9 kJ/mol  (loss of methane)

# CNCCN(C)C
* C=CN(C)C.CN, energy change 59 ± 2 kJ/mol, barrier 291 ± 2 kJ/mol  (loss of methylamine)
* C=CNC.CNC, energy change 64 ± 2 kJ/mol, barrier 302 ± 2 kJ/mol  (loss of dimethylamine)

# O=C=NOP1CC1
* C=C.N#COP=O, energy change -156 ± 2 kJ/mol, barrier 90 ± 2 kJ/mol  (loss of ethylene)
* O=C1CCP2ON12, energy change -91 ± 2 kJ/mol, barrier 132 ± 2 kJ/mol

# C/C=C(\NO)C(N)CS
* C=CC(=N)C(N)CS.O, energy change -101 ± 3 kJ/mol, barrier 209 ± 9 kJ/mol  (loss of water)
* C[C@H](O)C(=N)[C@@H](N)CS, energy change -161 ± 3 kJ/mol, barrier 212 ± 3 kJ/mol  ([1,3] shift of a group)

# OCCC(=S)CS
* C=C(S)CS.C=O, energy change 100 ± 2 kJ/mol, barrier 165 ± 2 kJ/mol  (loss of formaldehyde)
* SCC1(S)CCO1, energy change 43 ± 2 kJ/mol, barrier 191 ± 2 kJ/mol
* OC/C=C(/S)CS, energy change 25 ± 2 kJ/mol, barrier 257 ± 2 kJ/mol  ([1,3] hydrogen shift)
* C=CC(=S)CS.O, energy change 51 ± 2 kJ/mol, barrier 260 ± 2 kJ/mol  (loss of water)
* SCC1CCOS1, energy change 22 ± 2 kJ/mol, barrier 334 ± 2 kJ/mol
* CCO.S=C1CS1, energy change 109 ± 2 kJ/mol, barrier 353 ± 2 kJ/mol  (loss of ethanol)
* C=O.CC(=S)CS, energy change 84 ± 2 kJ/mol, barrier 380 ± 2 kJ/mol  (loss of formaldehyde)

# COC(N)([O-])/C=C/CN
* COC(=O)C(N)[CH-]CN, energy change 65 ± 3 kJ/mol, barrier 120 ± 3 kJ/mol  ([1,2] shift of a group)
* C=CCN.COC(=N)[O-], energy change -50 ± 3 kJ/mol, barrier 122 ± 3 kJ/mol

# CCB(S)C=C(C)C
* C=C(C)C.CCB=S, energy change 52 ± 2 kJ/mol, barrier 202 ± 2 kJ/mol
* CCB1SC1C(C)C, energy change 32 ± 2 kJ/mol, barrier 225 ± 2 kJ/mol

# C=C1OC=CSC1C
* C/C=C1\CC(C=S)O1, energy change 90 ± 2 kJ/mol, barrier 252 ± 3 kJ/mol  ([3,3] sigmatropic shift)
* C=CC(=C)OCC=S, energy change 90 ± 3 kJ/mol, barrier 264 ± 3 kJ/mol
* C=C=CC.O=CC=S, energy change 187 ± 3 kJ/mol, barrier 272 ± 3 kJ/mol  (retro-[4+2] cycloaddition)
* C/C=C1\C[C@H]2S[C@H]2O1, energy change -1 ± 2 kJ/mol, barrier 313 ± 9 kJ/mol
* C#CC(C)S/C=C\O, energy change 108 ± 2 kJ/mol, barrier 349 ± 2 kJ/mol

# CC1=CP(C)CC(C)(O)C1
* C[C@H]1C[C@@]2(C)CP(C)[C@@H]1O2, energy change -8 ± 3 kJ/mol, barrier 281 ± 3 kJ/mol
* CC1=CP(C)CC(C)=C1.O, energy change 45 ± 3 kJ/mol, barrier 283 ± 3 kJ/mol  (loss of water)
* C.CC1=CC(C)(O)CP=C1, energy change 91 ± 3 kJ/mol, barrier 294 ± 3 kJ/mol  (loss of methane)
* C[C@H]1C#P(C)C[C@@](C)(O)C1, energy change 247 ± 3 kJ/mol, barrier 303 ± 3 kJ/mol  ([1,2] hydrogen shift)
* CC(=O)C/C(C)=C\P(C)C, energy change 29 ± 3 kJ/mol, barrier 360 ± 3 kJ/mol
* C.CC1=CP(C)CC(=O)C1, energy change 30 ± 3 kJ/mol, barrier 366 ± 3 kJ/mol  (loss of methane)
* CC(=O)CP(C)C=C(C)C, energy change 27 ± 3 kJ/mol, barrier 377 ± 3 kJ/mol